Calculated reactions, lowest barriers found (gas phase, no zero-point energy; relative to separate molecules; from a machine-learned potential, ±0.8 kcal/mol)

Reactions of C/N=N/C(F)=S.C=CCNCl
- CN1N=C(F)SCC1CNCl: activation energy 16 kcal/mol, energy change -39 kcal/mol  ([4+2] cycloaddition)
- C=NN(CCCNCl)C(F)=S: activation energy 31 kcal/mol, energy change -33 kcal/mol  (addition)